Calculated reactions and barriers (gas phase, no zero-point energy; reactants and products apart; closed-shell steps only; machine-learned potential)

CO[C@@H](C)[C@H:1]1C(C)=[C:2]1[SiH3:3] → COC(C)[CH2:1]C(C)=[C:2]=[SiH2:3] (rearrangement): broken C1–C2, Si3–H4; formed C1–H4; barrier 65.3 ± 2.1 kcal/mol, reaction energy 2.2 ± 0.6 kcal/mol

CO[CH:2]=[NH:3].C[C@@]1([PH2:1])C[C@H]1F → CO[C@@H:2]([PH:1][C@]1(C)C[C@H]1F)[NH2:3] (addition): broken P1–H4; formed P1–C2, H4–N3; barrier 43.9 ± 0.7 kcal/mol, reaction energy -9.8 ± 0.7 kcal/mol

C=N[C:1](N)(C(O)=C(N)[NH2:3])[OH:2] → C=N/[C:1](N)=C(/O)C(N)=[NH:3].[OH2:2] (loss of water): broken C1–O2, N3–H4; formed O2–H4; barrier 34.0 ± 0.7 kcal/mol, reaction energy 5.7 ± 0.8 kcal/mol

C=N[C:1](C(O)=C(N)N)([NH2:2])[OH:3] → C=N[C:1](C(O)=C(N)N)=[O:3].[NH3:2] (loss of ammonia): broken C1–N2, O3–H4; formed N2–H4; barrier 34.4 ± 0.7 kcal/mol, reaction energy -4.8 ± 0.7 kcal/mol

C=N[C:1](C(O)=C(N)N)([NH2:2])[OH:3] → C=N[C:1](C(O)=C(N)N)=[NH:2].[OH2:3] (loss of water): broken C1–O3, N2–H4; formed O3–H4; barrier 43.8 ± 0.7 kcal/mol, reaction energy 6.7 ± 0.7 kcal/mol

C=[N:1]C(N)(O)C(=C(N)N)[OH:2] → C=[NH+:1]C(N)(O)C(=C(N)N)[O-:2] ([1,4] hydrogen shift): broken O2–H3; formed N1–H3; barrier 47.4 ± 2.1 kcal/mol, reaction energy 25.3 ± 2.1 kcal/mol

C=[N:1][C:2](O)(C(O)=C(N)N)[NH2:3] → C=[NH:1].NC(N)=C(O)[C:2](O)=[NH:3] (fragmentation): broken N1–C2, N3–H4; formed N1–H4; barrier 57.0 ± 0.7 kcal/mol, reaction energy 8.7 ± 0.8 kcal/mol